Calculated reactions (gas phase, no zero-point energy; machine-learned potential, ±0.6 kcal/mol)

reactant: [BH3-]C(C=[N+](C)C)S(C)=O
product: BC(CS(C)=O)N(C)C
barrier: 19 kcal/mol

reactant: [BH3-]C(C=[N+](C)C)S(C)=O
product: [BH3-]C(/C=N\C)[S+](C)OC
barrier: 80 kcal/mol